Calculated relative energies of isomers, kJ/mol (gas phase, electronic energies; best shapes found; from a machine-learned potential)

| isomer | energy |
|---|---|
| CC1=NC(C)(F)CCO1 | 0 |
| CC1=NC(C)(F)OCC1 | 13 ± 3 |
| CC1=CCOC(C)(F)N1 | 22 ± 3 |
| C=C1CCOC(C)(F)N1 | 30 ± 3 |
| CC(=O)/N=C(/C)CCF | 36 ± 3 |
| C/C(F)=N/C(C)CC=O | 55 ± 3 |
| C=C(CCO)/N=C(/C)F | 92 ± 3 |

| isomer | energy |
|---|---|
| CC(F)(F)/C=C/CS | 0 |
| CC(F)(/C=C/S)CF | 36 ± 2 |
| C[C@@]1(F)[C@H](F)[C@H]1CS | 98 ± 2 |

| isomer | energy |
|---|---|
| C=C(C#CCO)CC | 0 |
| CCC(C)=C=C=CO | 12 ± 1 |
| C=C(/C=C1\CO1)CC | 20 ± 1 |
| C=C=C=C(CC)CO | 31 ± 1 |
| CC1(C#CCO)CC1 | 31 ± 1 |
| CCC(C)=C=C1CO1 | 85 ± 1 |

| isomer | energy |
|---|---|
| C[C@@H]1CC[C@@H](C)N1CS | 0 |
| C[C@@H]1CC[C@@H](C)[NH+]1C[S-] | 68 ± 3 |
| CC1[CH-]CC(C)[NH+]1CS | 302 ± 3 |